Dissociation, calculated (gas phase, electronic energies; products apart, ions in contact; closed-shell steps only; from a machine-learned potential)

barrier, reaction energy in eV
CC(N)(CN=S)/N=N/F | CC(N)(CN=S)[N+]#N.[F-] | 0.83 ± 0.09 | -0.02 ± 0.09
CN(CN)C1=CCSC1 | C=[NH2+].C[N-]C1=CCSC1 | 2.98 ± 0.09 | 2.86 ± 0.09
N#COC(O)=C=O | N#CO[C]O.[C-]#[O+] | 0.83 ± 0.02 | 0.21 ± 0.02
C[C@H](N)[C@@H](N=S)N(C)N | CC(N)/C=N/[S-].CN=[NH2+] | 0.64 ± 0.09 | 0.60 ± 0.09
NNC(N)S | NNC=[NH2+].[SH-] | 1.13 ± 0.02 | 0.37 ± 0.02